Retro-[2+2] cycloaddition: 6 computed examples (gas phase, electronic energies; products apart; closed-shell steps only; machine-learned potential, ±0.6 kcal/mol)

barrier, reaction energy in kcal/mol
- NC#CC1=NC(=O)C1 → C=C=O.N#CC#CN: 48.5, 10.2
- C[C@@H]1C[C@H]2C(=O)C(=C=S)[C@@]12C → CC1=CCC1C.O=C=C=C=S: 50.2, 16.1
- CC1(CCl)PSC1=O → CC(=P)CCl.O=C=S: 51.1, 16.1
- CCS[C@@]1([C@H]([SiH3])Cl)C[C@@H](N)S1 → C=C(SCC)C([SiH3])Cl.NC=S: 57.1, 13.1
- CC12CCC1=NCCO2 → C=C.CC1=C=NCCO1: 68.8, 60.7
- CC1(CO)CCS1 → C=C.CC(=S)CO: 71.5, 25.5